Calculated reactions (gas phase, no zero-point energy; products apart; machine-learned potential, ±0.7 kcal/mol)

CCC(/C=C(/SOC)[OH:2])=[NH:1] → CC/C(=C/C(SOC)=[O:2])[NH2:1] ([1,5] hydrogen shift): broken O2-H3; formed N1-H3; barrier 0.8 kcal/mol; ΔE = -13.5 kcal/mol

CCC(=N)/[CH:1]=C(\O)[S:2][O:3][CH3:4] → CCC(=N)[CH2:1]C(O)=[S:2].[O:3]=[CH2:4] (loss of formaldehyde): broken S2-O3, C4-H5; formed C1-H5; barrier 43.3 kcal/mol; ΔE = -2.2 kcal/mol

COS/C(=C/[C:2](=N)[CH2:1]C)[OH:3] → COSC(C=[C:2]=N)=[O:3].C[CH3:1] (loss of ethane): broken C1-C2, O3-H4; formed C1-H4; barrier 75.3 kcal/mol; ΔE = +24.6 kcal/mol